Substituent effects on [R]COS(C)(=O)=O with chloride (substitution at carbon), computed (gas phase, no zero-point energy; relative to the pair in contact; products in contact; lowest routes found; ±0.7 kcal/mol)

R = allyl: C=CCCOS(C)(=O)=O.[Cl-] → C=CCCOS(=O)[O-].CCl

R,barrier relative to R = H / kcal/mol,reaction energy / kcal/mol
2-hydroxyethyl,0.6,10.9
methoxy,10.0,16.1
H,0.0,11.3
carboxymethyl,-0.9,9.5
allyl,0.8,10.6
(R = H: 28.7 kcal/mol)